Computed activation energies (gas phase, electronic energies; closed-shell steps only; from a machine-learned potential)

Reactions of CC(C)(N)C(C)(C)CO
1. C.CC(=N)C(C)(C)CO; barrier 355 ± 9 kJ/mol
2. C=O.CC(C)C(C)(C)N; barrier 382 ± 3 kJ/mol
3. CC(C)(N)CC(C)(C)O; barrier 409 ± 3 kJ/mol
4. C=C(C)N.CC(C)CO; barrier 419 ± 3 kJ/mol
Reactions of O=CC(F)C1(F)COC1
1. F[C@H]1[C@@H]2OC[C@@]1(F)CO2; barrier 268 ± 3 kJ/mol
2. F.O=CC(F)=C1COC1; barrier 272 ± 3 kJ/mol
3. C=C(F)C(F)C=O.C=O; barrier 279 ± 9 kJ/mol
4. O/C=C(/F)C1(F)COC1; barrier 300 ± 3 kJ/mol
5. FC1=COC1.O/C=C/F; barrier 306 ± 3 kJ/mol
6. C[C@]1(F)COC(=O)[C@H]1F; barrier 336 ± 3 kJ/mol
7. F.O=C=CC1(F)COC1; barrier 340 ± 3 kJ/mol
Reactions of CO[C@](N)(Cl)[C@@H](C)SC
1. COC(=N)C(C)SC.Cl; barrier 65 ± 3 kJ/mol
2. COC(=[NH2+])C(C)SC.[Cl-]; barrier 81 ± 3 kJ/mol
3. CO.CSC(C)C(=N)Cl; barrier 252 ± 3 kJ/mol
Reactions of N/N=C\CC(=O)C(N)O
1. N[C@H](O)[C@@]1(O)CC=NN1; barrier 139 ± 3 kJ/mol
2. N.N/N=C\CC(=O)C=O; barrier 157 ± 3 kJ/mol
3. N=[NH+][CH-]CC(=O)C(N)O; barrier 238 ± 3 kJ/mol
4. N=CC(=O)C/C=N\N.O; barrier 241 ± 3 kJ/mol
5. N/N=C\C/C(O)=C(/N)O; barrier 326 ± 3 kJ/mol
Reactions of CC#C[C@H](C)[C@@H](C)O
1. CC=C=CC.CC=O; barrier 197 ± 1 kJ/mol
2. C=CO.CC=C=CC; barrier 268 ± 1 kJ/mol
3. C/C=C1/O[C@H](C)[C@H]1C; barrier 332 ± 2 kJ/mol
4. CC#CCC.CC=O; barrier 377 ± 1 kJ/mol
Reactions of O=C1CC=CN=N1
1. C=C/C=N\N=C=O; barrier 116 ± 2 kJ/mol
2. O=c1cccn[nH]1; barrier 176 ± 2 kJ/mol
3. O=C1C2CC=NN12; barrier 200 ± 2 kJ/mol
4. Oc1cccnn1; barrier 214 ± 2 kJ/mol
5. N#N.O=C1C=CC1; barrier 259 ± 2 kJ/mol